Isomers by computed energy, kcal/mol (gas phase, no zero-point energy; best shapes found)

C/C=C(\C=C(\C)C=N)NC < CC/C(=C/C(C)=C=N)NC ≈ CC/C(=C\C(C)=C=N)NC < C/C=C(\CC(C)=C=N)NC < C/C=C(/NC)C1C(C)=C1N
0, 8 ± 1, 8 ± 1, 10 ± 1, 32 ± 1

C=C/C=C(\N=C)OC < C=NC1(OC)C=CC1 < CO[C@@]12C=C[C@@H]1N2C
0, 17 ± 1, 47 ± 1

Cc1ccc(SCC(F)(F)F)o1 < CC#CCC(=O)SCC(F)(F)F < CC#C/C=C(/O)SCC(F)(F)F < CC1=C=CC(SCC(F)(F)F)O1
0, 22 ± 1, 37 ± 1, 68 ± 1

CC1=CCO[C@@H](C)[C@H]1S < CCC1(S)OCC=C1C < C=C/C(C)=C(/S)C(C)O < C/C=C(S)\C(C)=C/CO ≈ C=C/C(S)=C(/C)CCO < C/C(CCO)=C1/SC1C ≈ CC1=C(S)[C@@H](C)[C@@H]1CO
0, 1 ± 1, 10 ± 1, 15 ± 1, 15 ± 1, 16 ± 1, 16 ± 1

C[C@@]12NC=N[C@@H]1N2O < CC1(N=O)C=NCN1 < CC1(N[O-])C=NC=[NH+]1
0, 1 ± 1, 18 ± 2

C=C(N)C(=N)CN < CNC(=C=N)CN < NCC1=C(N)CN1
0, 26 ± 1, 27 ± 1